Isomers by computed energy, kcal/mol (electronic energies, gas phase; best shapes found)

isomer,energy
C[C@@H]1O[C@@H]2CCCN1O2,0.0
CC(O)N1CCC=CO1,12.1 ± 0.7
C/C=[N+](/[O-])CCCC=O,15.2 ± 0.7
C=COC1CCCNO1,17.9 ± 0.6

isomer,energy
N#CC1CC[SiH2]OC1,0.0
C=C[SiH]1N=CCCO1,1.6 ± 0.6
C[C@@H]1[SiH2]OC[C@H]1C#N,4.2 ± 0.6
C=CC1=N[SiH2]OCC1,4.6 ± 0.6
C=C[SiH2]OCCC#N,19.3 ± 0.6
N=C1CC=[SiH]OCC1,36.6 ± 0.6
CC1N=C=CCO[SiH2]1,43.3 ± 0.6

isomer,energy
Cc1ccc(CO[SiH3])cc1,0.0
CC1=CC2[SiH2]OCC2=CC1,10.1 ± 0.7
CC1=CCC2=CC1[SiH2]OC2,44.6 ± 0.7

isomer,energy
C=C1SC(F)=NC1F,0.0
FC1=CC=NC(F)S1,4.8 ± 0.6
FC1=N[C@@H]2C[C@]2(F)S1,13.9 ± 0.6
C=C(F)/C=N\C(F)=S,17.6 ± 0.6
F[C@@]12C=N[C@@](F)(C1)S2,27.2 ± 0.6
FC(=S)/N=C1/CC1F,43.5 ± 0.6
FC1=[NH+][C-]2CC2(F)S1,69.3 ± 0.6

isomer,energy
OB(O)OCO[SiH2]c1ccccc1,0.0
OB(O)[SiH2]OCOc1ccccc1,51.1 ± 0.9
OB(O)[Si@@H]1OCOC2=C[C@H]1C=CC2,84.2 ± 1.0

isomer,energy
CCN[C@@]1(C)C(=O)CC[C@@H]1C,0.0
CC/N=C(\C)C(C)CCC=O,14.2 ± 0.8
CCN[C@]1(C)[C@@H](C)C[C@@H]1C=O,23.1 ± 0.8
C=C[C@H](C)[C@](C)(C=O)NCC,24.3 ± 0.8
C=C(C)C(C)(NCC)C(=C)O,26.1 ± 0.8

isomer,energy
CCC(=S)C#CC(=O)F,0.0
CC1SC1=C=CC(=O)F,0.1 ± 0.6
O=C(F)C1=C=C(S)CC1,20.8 ± 2.1
CCC(=S)C1=C(F)C1=O,25.0 ± 0.6
C/C=C1/SC1=C=C(O)F,34.0 ± 0.6

isomer,energy
CC([SiH3])C(=O)C=C=O,0.0
CC([SiH3])C(O)=C=C=O,17.9 ± 0.6
C/C=C(\O)C#CO[SiH3],23.4 ± 0.6
C/C([SiH3])=C(\O)C#CO,44.3 ± 0.6

isomer,energy
CC(=N)CNC=N,0.0
C[C@@H]1C=N[C@H](N)N1,0.9 ± 0.5
CC(=N)C/N=C/N,1.6 ± 0.5
C=C(N)C/N=C/N,5.4 ± 0.5
C=C1CNC(N)N1,6.0 ± 0.5
CC1(N)CN1C=N,22.0 ± 0.5

isomer,energy
C[C@@H]1CO[Si@H](N(C)C)O1,0.0
CN(C)C1(C)CO[SiH2]O1,27.3 ± 0.6
CC(=O)CO[SiH2]N(C)C,38.6 ± 0.6
C/C(O)=C\O[SiH2]N(C)C,48.8 ± 0.6
C=C(O)CO[SiH2]N(C)C,50.2 ± 0.6